[1,4] hydrogen shift, calculated reaction energy (electronic energies, gas phase; closed-shell steps only; from a machine-learned potential)

reaction energy in kcal/mol
C=C=C(NN)C(=C)F>>C=C[C-]([NH+]=N)C(=C)F  -7.3 ± 0.6
CC1(N)N=CC(Br)=C1N>>CC1([NH3+])N=CC(Br)=C1[NH-]  30.4 ± 0.6
CSC(C)OC(F)=C=S>>C/[S+]=C(\C)O/C(F)=C/[S-]  15.8 ± 2.1
C/C(N)=C(/C)C(O)=C=NS>>C/C(N)=C(/C)C(O)C#[N+][S-]  -8.8 ± 0.7
CSC1=C(C=O)NOCC1>>C/[S+]=C1\CCO[N-]\C1=C/O  35.7 ± 2.1
N#CNC/C(Cl)=N/S>>N#C[N-]C/C(Cl)=[NH+]/S  39.7 ± 0.6
C=N/C=C(/C)CC([SiH3])S>>C=[N+]=C[C@@H](C)C[C@H]([SiH3])[S-]  42.1 ± 2.1
CC1=C(C=O)C1(C)N>>C=C1/C(=C/[O-])C1(C)[NH3+]  25.6 ± 0.6
C=N/C(O)=C\O>>[CH]/N=C(/O)CO  29.9 ± 0.4
CN1CO/C1=C(\F)Br>>C[N+]1=CO[C-]1C(F)Br  17.0 ± 0.6
[SiH3]N=C=C1CCCO1>>[SiH3]/N=C/[C-]1CCC=[O+]1  22.3 ± 2.1
C=C(C)/C(OC)=C(\C)S>>C=[O+][C-](C(=C)C)C(C)S  44.4 ± 0.6